Easiest reactions found, calculated (gas phase, electronic energies; relative to separate molecules; machine-learned potential)

C=C(C)CC(=O)OP(=O)(O)O.N
  C=C(C)CC(=O)OP(N)(O)(O)O   ΔE +17 ± 1 kcal/mol; barrier 39 ± 1 kcal/mol  (addition)
  CC(CN)CC(=O)OP(=O)(O)O   ΔE -15 ± 1 kcal/mol; barrier 56 ± 1 kcal/mol  (addition)
  CC(C)(N)CC(=O)OP(=O)(O)O   ΔE -17 ± 1 kcal/mol; barrier 57 ± 1 kcal/mol  (addition)
O=NP12=C(O)C1O2.O[C@@H]1C[C@H](F)O1
  O=CC[C@H](F)OP(N=O)[C@H](O)C=O   ΔE -45 ± 2 kcal/mol; barrier 51 ± 2 kcal/mol
C=NC1=C(C)CCCC1CC
  CC[C@@H]1CCC[C@]2(C)CN=C12   ΔE +2 ± 1 kcal/mol; barrier 41 ± 1 kcal/mol  (ring closure (ring of 4))
  C/C=C/CCCC(C)=C=NC   ΔE +27 ± 1 kcal/mol; barrier 62 ± 1 kcal/mol